Isomers by computed energy, kcal/mol (electronic energies, gas phase; best shapes found)

CC#CC/C(=N\O)OC  0.0
C=C=C(C)O/N=C/OC  14.1 ± 0.6
CC#CCC(N=O)OC  21.3 ± 0.6

BC(C=O)B(O)O  0.0
O/C=C\BB(O)O  15.0 ± 0.5
OB1BCC(O)O1  15.9 ± 0.5
O=CCBB(O)O  17.6 ± 0.5

CC1(O)ON=C(CC(F)(F)F)O1  0.0
CC(=O)OC(CC(F)(F)F)N=O  18.2 ± 0.8
C=C(O)OC(CC(F)(F)F)N=O  48.5 ± 0.8

CB(C)F  0.0
CCBF  15.0 ± 0.3
CBCF  60.5 ± 0.3

CB(OC(F)(F)F)c1ccc(N)cc1  0.0
Nc1ccc(CBOC(F)(F)F)cc1  16.1 ± 1.0
Nc1ccc(BCOC(F)(F)F)cc1  49.5 ± 1.0
N=C1C=CC(BCOC(F)(F)F)=CC1  80.2 ± 1.0

C=C(CCC(C)=O)SCO  0.0
C=C(C)OCC1COCS1  11.4 ± 0.7
C=C(C)OCC(=C)SCO  20.6 ± 0.7